Easiest reactions found, calculated (gas phase, no zero-point energy; reactants and products apart; machine-learned potential, ±0.6 kcal/mol)

**C=CC(C)(P)NCC**
* C/C=C(\C)P.CC=N, activation energy 53.9 kcal/mol; reaction energy 9.1 kcal/mol
* C=[C-]C(C)(P)[NH2+]CC, activation energy 69.1 kcal/mol; reaction energy 63.3 kcal/mol  ([1,3] hydrogen shift)

* * *

**NC1COC=CS1**
* C=CN.O=CC=S, activation energy 47.5 kcal/mol; reaction energy 28.7 kcal/mol  (retro-[4+2] cycloaddition)
* N=CCO/C=C\S, activation energy 47.6 kcal/mol; reaction energy 20.0 kcal/mol
* N=CCOCC=S, activation energy 50.4 kcal/mol; reaction energy 23.7 kcal/mol
* N/C=C/O/C=C\S, activation energy 57.5 kcal/mol; reaction energy 22.3 kcal/mol
* C=C(N)SCC=O, activation energy 76.1 kcal/mol; reaction energy 3.3 kcal/mol

* * *

**CC#CC(C)=O.CC1(F)CP1O**
* CC(=O)C1=C(C)C(C)(F)CP1O, activation energy 40.6 kcal/mol; reaction energy -67.5 kcal/mol
* CC(=O)/C=C(\C)OP1CC1(C)F, activation energy 49.3 kcal/mol; reaction energy -31.4 kcal/mol  (addition)
* C/C=C(/OP1CC1(C)F)C(C)=O, activation energy 54.2 kcal/mol; reaction energy -25.2 kcal/mol  (addition)
* CC(O)=C=C(C)[C@@H]1P(O)[C@]1(C)F, activation energy 56.3 kcal/mol; reaction energy -12.6 kcal/mol  (addition)
* CC(O)=C=C(C)CC1(F)CP1O, activation energy 68.2 kcal/mol; reaction energy -12.7 kcal/mol  (addition)